Calculated relative energies of isomers, kcal/mol (gas phase, electronic energies; best shapes found; ±0.7 kcal/mol)

C[C@@H]1CCC[C@@H](Cl)[SiH2]1 < C[C@H]1CCC[C@]1([SiH3])Cl < C[C@]1([SiH3])CCC[C@H]1Cl < CC(=[SiH2])CCCCCl
0, 9, 10, 44

O=C(Cc1ccco1)NCS < O/C(=C/c1ccco1)NCS < OC1(Cc2ccco2)NCS1
0, 20, 24

CC(Cl)C(=O)NCF < O=C(CCCl)NCF < O/C(CCCl)=N/CF < O/C(=C\CCl)NCF
0, 1, 16, 22

C/N=C(/C)OC(C)C(=O)F < C[C@H]1O[C@@](C)(O)N=C[C@H]1F < C=N[C@@]1(C)O[C@H](C)[C@H](F)O1 ≈ CC1=NCO[C@@H](F)[C@@H](C)O1 < C/N=C(/C)OC(F)C(C)=O < C=C[C@H](F)O[C@](C)(O)N=C < C=NC(=C)O[C@H](C)[C@@H](O)F
0, 4, 7, 7, 9, 22, 23

C=C=N/C(Cl)=C/F < C=C(Cl)N=C=CF < C#C/N=C(/Cl)CF
0, 8, 10

CNC(=N)CC[SiH3] < C/N=C(/N)CC[SiH3] < CNC1(N)CC[SiH2]1
0, 2, 13

COC(=O)CC(=O)NC(C)Cl < COC(=O)CC(=O)NCCCl < COC(=O)/C=C(/O)NCCCl ≈ O=C1CC(O)(NCCCl)CO1 < COC(=O)C/C(O)=N\CCCl < COC1(O)CC(=O)N1CCCl < COC1(O)C/C(=N/CCCl)O1
0, 3, 17, 17, 18, 28, 42

CSCNC(=O)COS(=O)(=O)O < CSCN(C(=O)CO)S(=O)(=O)O < CSCNC1(O)COS(=O)(=O)O1
0, 15, 19

O=C(O)Cc1cc(=O)[nH]c(=O)[nH]1 < O=C(O)/C=C1\CC(=O)NC(=O)N1 < O=C(O)CC1=[NH+]C([O-])=NC(=O)C1
0, 6, 42

COCC1NC(=O)NC1=O < CO/C=C/C(=O)NC(N)=O ≈ COCC(N=C=O)C(N)=O < COCC1N=C(O)NC1=O < COCC(N)C(=O)N=C=O < COCC(N=C=O)C(=N)O < COCC(=C=O)NC(N)=O
0, 15, 15, 17, 26, 28, 36